Computed reactions and barriers (gas phase, electronic energies; reactants and products apart; closed-shell steps only; from a machine-learned potential)

C=N/C(C)=[CH:2]/P.CC(Cl)=[C:1]=O>>C=[N+]=C(C)[CH:2](P)/[C:1]([O-])=C(\C)Cl
formed C1-C2
Ea = 31.1 ± 2.1 kcal/mol, energy change +11.3 ± 2.1 kcal/mol

C=N/[C:3](C)=C/[PH2:4].C[C:1](Cl)=[C:2]=O>>C=N[C@@:3](C)(C=[PH:4])[C@:1](C)(Cl)[CH:2]=O
broken P4-H5; formed C1-C3, C2-H5
Ea = 33.5 ± 2.1 kcal/mol, energy change -24.7 ± 0.8 kcal/mol

C=C(C)[C:1]1(O)C=C(N)[CH2:2]1>>C=C(C)/[C:1](O)=C\C(N)=[CH2:2]
broken C1-C2
Ea = 25.4 ± 0.6 kcal/mol, energy change -7.7 ± 0.6 kcal/mol

C=C(C)[C:1]1(O)C=C(N)[CH2:2]1>>C=C(C)/[C:1](O)=C/C(N)=[CH2:2]
broken C1-C2
Ea = 35.5 ± 0.6 kcal/mol, energy change -16.5 ± 0.6 kcal/mol

C=C(C)[C:1]1([OH:2])C=[C:3](N)C1>>C=C(C)[C:1]1=C[C:3](N)([OH:2])C1
broken C1-O2; formed O2-C3
Ea = 61.7 ± 0.6 kcal/mol, energy change -3.1 ± 0.7 kcal/mol

C=C(C)C1(O)C=[C:1]([NH2:2])[CH2:3]1>>C=C(C)C(O)(C=[C:1]=[NH:2])[CH3:3]
broken C1-C3, N2-H4; formed C3-H4
Ea = 91.1 ± 0.6 kcal/mol, energy change +1.9 ± 0.6 kcal/mol

NC1=C[CH2:1]C=[N:2][C:3]1=[C:4]=O>>NC1=C[CH:1]=C[N:2]2[CH:3]1[C:4]2=O
broken C1-H5; formed N2-C4, C3-H5
Ea = 63.0 ± 0.7 kcal/mol, energy change +14.1 ± 0.6 kcal/mol

NC1=[CH:1]CC=NC1=[C:2]=O>>NC1=C2N=CC[CH:1]1[C:2]2=O
formed C1-C2
Ea = 63.4 ± 0.6 kcal/mol, energy change +54.5 ± 0.7 kcal/mol

O=C=C1N=CC[CH:2]=C1[NH2:1]>>O=C=C1N=CC[CH2:2]C1=[NH:1]
broken N1-H3; formed C2-H3
Ea = 63.9 ± 0.6 kcal/mol, energy change -2.5 ± 0.6 kcal/mol

O=[C:3]=[C:2]1N=CCC=C1[NH2:1]>>O=[C:3]1[NH:1]C2=CCC=N[CH:2]21
broken N1-H4; formed N1-C3, C2-H4
Ea = 76.9 ± 0.6 kcal/mol, energy change -0.3 ± 0.7 kcal/mol

O=[C:3]=C1N=CC[CH:2]=C1[NH2:1]>>O=[C:3]1C2=C([NH:1]1)[CH2:2]CC=N2
broken N1-H4; formed N1-C3, C2-H4
Ea = 83.3 ± 0.7 kcal/mol, energy change +10.9 ± 0.6 kcal/mol

N#C/[C:1](CNN)=[CH:2]/C[SH:3]>>N#C[C:1]1(CNN)[CH2:2]C[S:3]1
broken S3-H4; formed C1-S3, C2-H4
Ea = 53.7 ± 2.1 kcal/mol, energy change -0.6 ± 0.6 kcal/mol

CS[C:1]1(CN)[CH2:2][CH2:3][O:4]1>>CS[C:1](CN)=[CH2:2].[CH2:3]=[O:4]
broken C1-O4, C2-C3
Ea = 49.8 ± 0.6 kcal/mol, energy change +13.7 ± 0.6 kcal/mol

CS[C:1]1(CN)[CH2:2][CH2:3][O:4]1>>CS[C:1](CN)=[O:4].[CH2:2]=[CH2:3]
broken C1-C2, C3-O4
Ea = 61.0 ± 0.6 kcal/mol, energy change -2.1 ± 0.6 kcal/mol

C[S:1][C:2]1(CN)OC[CH2:3]1>>C[SH:1].NC[C:2]1=[CH:3]CO1
broken S1-C2, C3-H4; formed S1-H4
Ea = 64.9 ± 0.6 kcal/mol, energy change +30.3 ± 0.6 kcal/mol

CS[C:1]1([CH2:2]N)CC[O:3]1>>CS/[C:1](CC[OH:3])=[CH:2]/N
broken C1-O3, C2-H4; formed O3-H4
Ea = 68.3 ± 0.6 kcal/mol, energy change -10.3 ± 0.6 kcal/mol

C[S:1][C:2]1(CN)C[CH2:3][O:4]1>>C[S:1][CH2:3]C[C:2](CN)=[O:4]
broken S1-C2, C3-O4; formed S1-C3
Ea = 70.3 ± 0.6 kcal/mol, energy change -19.4 ± 0.6 kcal/mol

NC[C:3]1([S:2][CH3:1])CC[O:4]1>>NC[C:3](CC[O:4][CH3:1])=[S:2]
broken C1-S2, C3-O4; formed C1-O4
Ea = 73.8 ± 0.6 kcal/mol, energy change +1.2 ± 0.6 kcal/mol

C/[C:3](F)=[CH:2]/C[BH2:1].CC1=C[C:4]NC1>>CC1=C[C:4]([C@:3](C)(F)[C@H:2]2C[BH2-:1]2)=[NH+]C1
formed B1-C2, C3-C4
Ea = 3.7 ± 0.8 kcal/mol, energy change -31.9 ± 0.8 kcal/mol